Easiest reactions found, calculated (gas phase, no zero-point energy; relative to separate molecules; closed-shell steps only; machine-learned potential)

Reactant: C=C/C=C/OC.CC(=O)CC1CO1
Product: C=C(CC1CO1)OCC/C=C/OC
Barrier: 51 ± 1 kcal/mol
Reaction energy: 1 ± 1 kcal/mol

Reactant: C=C/C=C/OC.CC(=O)CC1CO1
Product: C/C=C\[C@H](OC)[C@H]1O[C@@H]1CC(C)=O
Barrier: 53 ± 1 kcal/mol
Reaction energy: -21 ± 1 kcal/mol

Reactant: C=C/C=C/OC.CC(=O)CC1CO1
Product: COC/C=C\CC1(CC(C)=O)CO1
Barrier: 61 ± 2 kcal/mol
Reaction energy: -19 ± 1 kcal/mol

Reactant: C=C/C=C/OC.CC(=O)CC1CO1
Product: CO/C=C/[C@H](C)[C@@]1(CC(C)=O)CO1
Barrier: 62 ± 2 kcal/mol
Reaction energy: -23 ± 1 kcal/mol

Reactant: C=C/C=C/OC.CS(=O)(=O)C1CO1
Product: CO[C@H]1C=CC[C@H](S(C)(=O)=O)OC1
Barrier: 64 ± 1 kcal/mol
Reaction energy: -41 ± 1 kcal/mol

Reactant: C=C/C=C/OC.CS(=O)(=O)C1CO1
Product: C=CC(COC)OS(=C)(=O)C1CO1
Barrier: 72 ± 1 kcal/mol
Reaction energy: 40 ± 1 kcal/mol

Reactant: BrC1CO1.C=C/C=C/OC
Product: COC/C=C\CC1(Br)CO1
Barrier: 56 ± 1 kcal/mol
Reaction energy: -19 ± 1 kcal/mol

Reactant: BrC1CO1.C=C/C=C/OC
Product: CO/C=C/[C@H](C)[C@@H]1O[C@@H]1Br
Barrier: 62 ± 2 kcal/mol
Reaction energy: -25 ± 1 kcal/mol

Reactant: BrC1CO1.C=C/C=C/OC
Product: CO[C@H]1C=CC[C@H](Br)CO1
Barrier: 62 ± 2 kcal/mol
Reaction energy: -48 ± 1 kcal/mol

Reactant: C=C/C=C\OC.FC1CO1
Product: C/C=C\[C@H](OC)[C@@]1(F)CO1
Barrier: 56 ± 1 kcal/mol
Reaction energy: -22 ± 1 kcal/mol